Isomers, calculated energies in kJ/mol (gas phase, electronic energies; best shapes found; from a machine-learned potential)

NCC1(S)OC(=O)C=C1S  0
NCC1(O)SC(=O)CC1=S  14 ± 3
[NH3+]CC1(O)SC([O-])=CC1=S  29 ± 3
NCC1(O)SC(O)=CC1=S  46 ± 3
NCC(O)(S)C(=S)C=C=O  95 ± 3
NCC([OH2+])([S-])C(=S)C=C=O  227 ± 3

CC1(Cl)C=CCCC1=O  0
CC1(Cl)C=CCC=C1O  29 ± 3
C[C@]1(Cl)[C@@H]2C=CC[C@@]21O  106 ± 3
C[C@]1(Cl)[C@H]2C=CC[C@]21O  106 ± 3
C=C/C=C\C(C)(Cl)C=O  109 ± 3
C=C[C@H]1OC(=C)[C@@]1(C)Cl  168 ± 3

CCC#CC(Cl)CNNC=O  0
CCC#C[C@]1(Cl)CNN[C@@H]1O  23 ± 3
CCC#CC(Cl)(C=O)CNN  71 ± 3
CC=C=C1[C@H](O)[C@]1(Cl)CNN  177 ± 3

C#C/C(C)=C\C(=C)S  0
CC1=C=CCC(=S)C1  18 ± 2
CC1=C=CCC(S)=C1  28 ± 2
CC1=CC(S)CC#C1  89 ± 2

CC1OC(O)=CC=C1N  0
C=CC(=N)C(C)OC=O  4 ± 3
C[C@H]1O[C@@H](O)C=CC1=N  12 ± 3
CC(O)C(=N)/C=C\C=O  48 ± 3
C[C@H]1O[C@H]2O[C@H]2CC1=N  78 ± 3

CN(C)P1CCCC1  0
CC1CCP1N(C)C  68 ± 2
C=CCCPN(C)C  102 ± 2

OCC/C=C/C=[OH+]  0
O/C=C/CC1C[OH+]1  118 ± 1
OCCC1C=C[OH+]1  137 ± 1

CPC(=O)O  0
CP=C(O)O  86 ± 2
OC1(O)CP1  127 ± 2

C#CCPCCc1ccccc1  0
C#CCP1CCC2=CC=CCC21  55 ± 4
C1=CPCCC2(C=1)C=CC=CC2  105 ± 4

CC1(C)NCCC1CO  0
C=C(C)C(CO)CCN  51 ± 3
CC1(C)[NH2+]C[CH-]C1CO  281 ± 3